Lowest calculated barriers found (gas phase, electronic energies; products apart; closed-shell steps only; ±3 kJ/mol)

{"reactant": "COCO/C(COc1ccccc1)=[S+]\\C", "reactions_kj_mol": [{"product": "COC[O+](CC(=O)SC)c1ccccc1", "barrier": 45, "reaction_energy": 21, "type": "[1,4] shift of a group"}]}

{"reactant": "CCN(OC)C(F)OCSC", "reactions_kj_mol": [{"product": "C=C.CONC(F)OCSC", "barrier": 362, "reaction_energy": 112, "type": "loss of ethylene"}, {"product": "COCN(C)C(F)OCSC", "barrier": 410, "reaction_energy": -103}]}